Calculated reaction energies (electronic energies, gas phase; products apart; ±0.5 kcal/mol)

reactant: FC[N:4]1[N:3]=[N:2][CH2:1][CH2:5]1
product: FC/[N:4]=[CH:5]/[CH3:1].[N:2]#[N:3]
bonds: broken C1–N2, N3–N4, C5–H6; formed C1–H6
reaction energy: -46.8 kcal/mol

reactant: FC[N:3]1C[CH2:1]N=[N:2]1
product: FC[NH:3]C[CH:1]=[N+]=[N-:2]
bonds: broken C1–H4, N2–N3; formed N3–H4
reaction energy: 7.5 kcal/mol

reactant: F[CH2:3][N:2]1CCN=[N:1]1
product: F/[CH:3]=[N:2]\CCN=[NH:1]
bonds: broken N1–N2, C3–H4; formed N1–H4
reaction energy: 6.7 kcal/mol

reactant: FC[N:2]1N=N[CH2:1][CH2:3]1
product: FC/[N:2]=N/N=[CH:1]\[CH3:3]
bonds: broken C1–H4, N2–C3; formed C3–H4
reaction energy: 19.6 kcal/mol